Calculated reactions, lowest barriers found (gas phase, no zero-point energy; products apart; from a machine-learned potential)

**COc1ccnc(O)c1**
1. COc1cc[nH]c(=O)c1; activation energy 37 ± 1 kcal/mol; ΔE = -1 ± 1 kcal/mol  (hydrogen shift)
2. COC1=CC=NC(=O)C1; activation energy 72 ± 1 kcal/mol; ΔE = 21 ± 1 kcal/mol  ([1,3] hydrogen shift)
3. C=O.Oc1ccccn1; activation energy 98 ± 2 kcal/mol; ΔE = 16 ± 1 kcal/mol  (loss of formaldehyde)